Calculated reaction energies (gas phase, electronic energies; reactants and products apart; machine-learned potential, ±0.6 kcal/mol)

From CC(O)/C=C(/Cl)OCN
- C=N.CC(O)CC(=O)Cl: energy change -3.2 kcal/mol
- C/C=C/C(=O)Cl.NCO: energy change -4.9 kcal/mol
- C=C/C=C(/Cl)OCN.O: energy change +10.5 kcal/mol  (loss of water)


From CN(CO)C(=O)C(N)F
- C/N=C(/O)C(N)F.C=O: energy change +32.6 kcal/mol  (loss of formaldehyde)
- C=O.CNC(=O)C(N)F: energy change +17.0 kcal/mol  (loss of formaldehyde)
- CN(CO)[C@]1(O)N[C@H]1F: energy change +37.6 kcal/mol
- CN1CO[C@]1(O)[C@@H](N)F: energy change +25.8 kcal/mol
- C=NCO.NC(F)[C]O: energy change +92.2 kcal/mol


From C/C=C(\S)CCl.C=CCC(N)=O
- C=CC[C@](N)(O)[C@H](C)/C(S)=C/Cl: energy change +3.4 kcal/mol  (addition)